Isomers by computed energy, kcal/mol (gas phase, no zero-point energy; best shapes found; from a machine-learned potential)

isomer,energy
CC(=O)c1ccc(Cl)cc1,0
O=CCc1ccc(Cl)cc1,9 ± 1
Clc1ccc(C2CO2)cc1,30 ± 1
O=C/C=C1/C=CC(Cl)=CC1,34 ± 1
ClC12C=CC(=COC1)C=C2,92 ± 1

isomer,energy
S=C1SC2CC=C1C2,0
SC1=C2C=CC(C2)S1,10 ± 1
[S+]#CC1=CCC([S-])C1,13 ± 2